[1,4] hydrogen shift, calculated (electronic energies, gas phase; closed-shell steps only; from a machine-learned potential)

(reaction energy, barrier; kcal/mol)
C=CCC(C)([OH2+])C(C)(C)O → C=CCC(C)(O)C(C)(C)[OH2+]: 4.5 ± 0.4, 6.6 ± 0.4
[NH2+]=C(CCl)c1cccs1 → N=C(CCl)c1ccc[sH+]1: 47.6 ± 0.7, 53.7 ± 0.7
[NH2+]=CCc1cccs1 → N=CCC1C=CC=[S+]1: 20.8 ± 0.6, 27.2 ± 0.6
COCC(C)=[NH2+] → C[OH+]CC(C)=N: 44.6 ± 0.4, 55.5 ± 0.4
C=CC(=[NH2+])COC(C)=O → C/C=C(N)\C=[O+]\C(C)=O: 19.6 ± 0.6, 52.6 ± 0.7
CC(=[NH2+])CN → CC(=N)C[NH3+]: 5.7 ± 0.3, 8.5 ± 0.4
CC(C)(O)C(C)([OH2+])C(F)(F)F → CC(C)([OH2+])C(C)(O)C(F)(F)F: -6.4 ± 0.8, 1.3 ± 0.8
CC(=[NH2+])C#N → CC(=N)C#[NH+]: 19.3 ± 0.4, 73.0 ± 0.4
C=C(NC)C1=NCC1 → C=C([N-]C)C1=[NH+]CC1: 37.6 ± 0.6, 42.4 ± 0.6
NCC=[NH2+] → N=CC[NH3+]: 2.3 ± 0.3, 7.0 ± 0.3